Lowest calculated barriers found (gas phase, no zero-point energy; products in contact)

# NC([O-])Cc1ccco1
1. NC1(CC=O)C=C[CH-]O1; barrier 1.70 ± 0.03 eV, reaction energy +1.06 ± 0.03 eV
2. N[C@@H]([O-])[C@@H]1[C@H]2C=CO[C@H]21; barrier 3.54 ± 0.09 eV, reaction energy +1.14 ± 0.03 eV
3. NC([O-])/C=C1\C=CCO1; barrier 3.70 ± 0.03 eV, reaction energy +0.70 ± 0.03 eV
4. NCC=O.[c-]1ccco1; barrier 4.35 ± 0.03 eV, reaction energy +1.37 ± 0.03 eV